Isomers by computed energy, kcal/mol (gas phase, no zero-point energy; best shapes found; ±0.6 kcal/mol)

| isomer | energy |
|---|---|
| CC(C)=COC(=O)N=C=S | 0.0 |
| CC(C)(C=O)C(=O)SC#N | 6.4 |
| CC(C)=COC(=O)SC#N | 8.2 |
| CC1(C)O[C@]2(SC#N)O[C@H]12 | 53.0 |

| isomer | energy |
|---|---|
| C=CN(C)/C(N)=C/C=N | 0.0 |
| C=CN(C)C(N)=C=CN | 28.2 |
| C/N=C\CC(N)C#CN | 34.3 |
| C=CN(C)C([NH-])=C=C[NH3+] | 60.6 |

| isomer | energy |
|---|---|
| COC(=C=CF)C=O | 0.0 |
| COC(F)=C=C=CO | 15.2 |
| CO/C(C#CF)=C/O | 22.8 |

| isomer | energy |
|---|---|
| C=C1CCCC(N)N1C | 0.0 |
| C/N=C(\C)CCCC=N | 11.6 |
| C=C(CCCC=N)NC | 14.1 |

| isomer | energy |
|---|---|
| CCC(=O)C[C@H](Cl)[C@@H](C)N | 0.0 |
| CC/C(O)=C/[C@H](Cl)[C@@H](C)N | 9.6 |
| CCC(=O)C[C-](Cl)C(C)[NH3+] | 60.0 |

| isomer | energy |
|---|---|
| C1O[C@H]2CN[C@@H]1N2 | 0.0 |
| C1=NCCNOC1 | 41.1 |
| C1CN2OCC2N1 | 42.6 |